[1,3] hydrogen shift: 25 computed examples (gas phase, electronic energies; closed-shell steps only; machine-learned potential, ±0.6 kcal/mol)

barrier, reaction energy in kcal/mol
- O=C(CBr)CC(O)[SiH3] → O/C(=C/Br)CC(O)[SiH3]: 68, +13
- CC(=O)CC(O)Cl → C/C(O)=C\C(O)Cl: 71, +14
- CCNP(C)C(=O)O → CC[NH+]=[PH](C)C(=O)[O-]: 44, +13
- CC(=C=C(N)S)NN → CC(/C=C(/N)S)=N\N: 39, -26
- O=C(CF)CCO → OCC/C(O)=C\F: 71, +12
- C=C(C)CNC=O → C=C(C)C/N=C/O: 48, +12
- COC(S)N(C)O → COC([S-])[NH+](C)O: 31, +9
- O=C(CC(O)[SiH3])C[N+](=O)[O-] → O=C(/C=[N+](\[O-])O)CC(O)[SiH3]: 61, +9
- COC(=O)CC(=O)CC(O)SC → COC(=O)/C=C(/O)CC(O)SC: 63, +4
- C=C(C)CC(=O)CC(O)Cl → C=C(C)C/C(O)=C\C(O)Cl: 70, +15
- C=C1CN=C(C#CO)CN1 → CC1=NCC(C#CO)=NC1: 60, -9
- N#CCC(=O)CC(O)Cl → N#C/C=C(/O)CC(O)Cl: 63, +3
- CCN1C/C1=C\O → CC[NH+]1C/C1=[C-]\O: 79, +54
- CC(C)COC#CN(N)PN → CC(C)COC#CN([NH3+])[P-]N: 53, +47
- CCB1CCN=C1C → C=C1NCCB1CC: 69, +5
- COCC(=O)CC(O)C(=O)O → CO/C=C(/O)CC(O)C(=O)O: 71, +11
- O=NC1CCC1=O → O=C1CC/C1=N/O: 50, -14
- COC(CC(=N)O)NN → CO[C-](CC(=N)O)N[NH3+]: 69, +68
- C[Si](C)(C)CC(=O)CC(O)CO → C[Si](C)(C)/C=C(\O)CC(O)CO: 72, +12
- C=C(C)CC(=O)CC(O)C(F)(F)F → C=C(C)/C=C(\O)CC(O)C(F)(F)F: 73, +7
- CS(=O)CC(=O)CC(O)C1CCC1 → C[S+](O)/C=C(/[O-])CC(O)C1CCC1: 45, +20
- CN(C)C(O)CC(=O)CC(F)(F)F → CN(C)C(O)C/C(O)=C\C(F)(F)F: 65, +9
- O=C(CS)CC(O)[N+](=O)[O-] → O=C(CS)C/C(O)=[N+](/[O-])O: 69, +10
- C=C(O)NC(F)/N=C(/C)O → C/C(O)=N/C(F)/N=C(/C)O: 55, -14
- CC(=O)CC(O)CCl → C/C(O)=C\C(O)CCl: 71, +14